Calculated reactions (electronic energies, gas phase; closed-shell steps only; machine-learned potential)

**C#CC1(CCl)ON1C**
  C#C/C(CCl)=[N+](\C)[O-]   barrier 41.4 ± 2.1 kcal/mol
  C=C=C(CCl)ON=C   barrier 44.2 ± 0.6 kcal/mol
  C#CC(O)(CCl)N=C   barrier 50.2 ± 0.6 kcal/mol
  CN1OC=C=C1CCl   barrier 73.0 ± 0.6 kcal/mol